Computed reactions and their energies (electronic energies, gas phase; relative to the pair in contact; products in contact; ±0.04 eV)

reaction, reaction energy (eV)
O=[N+]=O.[N-]=[N+]=NC(=O)C[N+](=O)[O-]>>N#N.N#[O+].O=NC(=O)C[N+](=O)[O-]  -1.30
O=[N+]=O.[N-]=[N+]=NC(=O)C[N+](=O)[O-]>>N#[O+].[N-]=[N+]=NC(=O)C[N+](=O)O[O-]  +1.49
CCC(=O)N=[N+]=[N-].O=N[O-]>>CCC(=O)ON=O.[N-]=[N+]=[N-]  +0.46